Calculated reaction path (gas phase, no zero-point energy; from a machine-learned potential, ±3 kJ/mol)

CC1(C)CN2COC(C)(C2)O1 → C=C1CN(CC(C)(C)O)CO1

Reactant (Å):
C -1.1 0.7 -1.7
C -0.8 -0.4 -0.8
C -1.2 -1.7 -1.4
C -1.4 -0.3 0.6
N -0.6 0.3 1.7
C -0.2 1.7 1.3
O 0.9 1.5 0.4
C 1.3 0.2 0.4
C 2.8 0.0 0.2
C 0.7 -0.3 1.7
O 0.7 -0.5 -0.7
H -0.8 1.7 -1.3
H -2.2 0.7 -1.9
H -0.6 0.6 -2.7
H -0.8 -1.8 -2.4
H -2.3 -1.8 -1.5
H -0.9 -2.6 -0.8
H -1.6 -1.3 1.0
H -2.4 0.2 0.5
H 0.1 2.2 2.2
H -1.0 2.2 0.8
H 3.0 -1.0 0.2
H 3.3 0.5 1.0
H 3.1 0.5 -0.7
H 0.6 -1.4 1.8
H 1.3 0.1 2.6

Transition state (Å), 272 kJ/mol above it:
C -0.8 0.7 -1.7
C -0.6 -0.6 -0.9
C -1.3 -1.7 -1.7
C -1.3 -0.5 0.5
N -0.6 0.2 1.6
C -0.4 1.6 1.5
O 1.0 1.7 0.8
C 1.6 0.6 1.0
C 2.8 0.3 0.3
C 0.7 -0.3 1.9
O 0.7 -0.9 -0.7
H -0.3 1.6 -1.2
H -1.9 1.0 -1.8
H -0.4 0.6 -2.7
H -0.9 -1.7 -2.7
H -2.4 -1.5 -1.8
H -1.2 -2.6 -1.2
H -1.5 -1.5 0.8
H -2.3 -0.1 0.4
H -0.3 2.1 2.4
H -1.1 2.0 0.8
H 3.4 -0.5 0.7
H 3.3 1.1 -0.1
H 2.0 -0.2 -0.5
H 0.9 -1.4 1.7
H 1.0 -0.1 2.9

Product (Å), at +68 kJ/mol:
C -0.6 0.6 -1.7
C -0.7 -0.7 -1.0
C -1.5 -1.7 -1.7
C -1.2 -0.6 0.5
N -0.5 0.2 1.5
C -0.4 1.6 1.4
O 0.9 1.9 0.8
C 1.7 0.8 1.1
C 2.9 0.6 0.7
C 0.8 -0.2 1.9
O 0.6 -1.3 -1.0
H 0.1 1.3 -1.3
H -1.6 1.1 -1.7
H -0.3 0.5 -2.7
H -1.2 -1.8 -2.7
H -2.6 -1.3 -1.7
H -1.5 -2.7 -1.2
H -1.3 -1.6 0.9
H -2.2 -0.2 0.4
H -0.5 2.1 2.3
H -1.2 2.0 0.7
H 3.5 -0.3 0.9
H 3.4 1.4 0.1
H 1.3 -0.6 -0.7
H 1.0 -1.3 1.6
H 1.0 -0.1 2.9

Changing bonds at start, saddle and product (Å; atoms numbered as listed): C8-O11 1.41, 2.36, 3.08; C9-H24 1.09, 1.25, 2.50; O11-H24 2.59, 1.43, 0.96